Calculated relative energies of isomers, eV (gas phase, no zero-point energy; best shapes found; from a machine-learned potential, ±0.016 eV)

| isomer | energy |
|---|---|
| CC(C)[C@@H]1CCC[C@H]1O | 0.00 |
| CCC/C(=C\O)C(C)C | 0.59 |
| CCC[C@H]1[C@H](C)C[C@@H]1O | 0.74 |